Calculated relative energies of isomers, kcal/mol (gas phase, no zero-point energy; best shapes found; from a machine-learned potential, ±0.6 kcal/mol)

CNN/C=C/C(=N)Cl < C=NN/C=C/C(N)Cl < CN1NC1CC(=N)Cl < CN1NC1/C=C(/N)Cl < CN(N)C=C=C(N)Cl
0, 3, 10, 16, 25

---

CSC1=COCC1C < C=CCC(C=O)SC < CSCC1C=CCO1 < C=CCO/C=C/SC
0, 4, 5, 22